Loss of hydrogen bromide, calculated reaction energy (gas phase, electronic energies; products apart; closed-shell steps only; machine-learned potential, ±0.6 kcal/mol)

reaction energy in kcal/mol
- CNC(C)(O)Br → Br.CNC(C)=O: -2.0
- O=C1[C@]2(CO2)C[C@]1(P)Br → Br.O=C1C(=P)CC12CO2: 17.5
- C#C[C@](C)(Br)[C@@H](C)O → Br.C#CC(=C)C(C)O: 19.8
- C=C[C@H]1C[C@H](Br)CO1 → Br.C=CC1CC=CO1: 17.5
- C[C@H](SN)[C@H](O)CBr → Br.C=C(O)C(C)SN: 16.5
- COC(CBr)CCF → Br.C=C(CCF)OC: 12.9